Calculated start, saddle point and product (electronic energies, gas phase; machine-learned potential, ±0.7 kcal/mol)

CC(=O)Oc1cccc2ccccc12 → C=C=O.Oc1cccc2ccccc12 (loss of ketene)

Start (Å)
C -0.48 -0.17 2.03
C -0.81 1.16 2.36
C -0.62 2.18 1.46
C -0.08 1.91 0.18
C 0.13 2.94 -0.77
C 0.63 2.66 -2.01
C 0.95 1.33 -2.36
C 0.77 0.31 -1.46
C 0.25 0.58 -0.18
C 0.03 -0.44 0.79
O 0.42 -1.73 0.46
C -0.57 -2.63 0.19
C 0.02 -3.96 -0.15
O -1.74 -2.36 0.24
H -0.63 -0.97 2.73
H -1.23 1.37 3.34
H -0.87 3.20 1.72
H -0.12 3.96 -0.50
H 0.79 3.45 -2.73
H 1.35 1.11 -3.35
H 1.02 -0.71 -1.73
H 0.56 -4.35 0.71
H 0.73 -3.86 -0.96
H -0.78 -4.64 -0.42

Saddle point (Å), 69.2 kcal/mol above the start
C -0.34 -0.05 2.17
C -0.70 1.30 2.36
C -0.53 2.22 1.36
C 0.02 1.82 0.12
C 0.21 2.75 -0.94
C 0.75 2.36 -2.13
C 1.13 1.01 -2.33
C 0.95 0.10 -1.33
C 0.39 0.47 -0.09
C 0.20 -0.48 0.97
O 0.52 -1.76 0.80
C -1.26 -3.12 0.50
C -0.40 -3.56 -0.51
O -2.11 -2.79 1.17
H -0.46 -0.77 2.97
H -1.11 1.60 3.31
H -0.81 3.26 1.51
H -0.08 3.78 -0.77
H 0.89 3.08 -2.93
H 1.56 0.71 -3.27
H 1.27 -0.93 -1.47
H 0.29 -4.30 -0.12
H 0.26 -2.50 -0.35
H -0.93 -3.86 -1.41

Product (Å), 31.6 kcal/mol from the start
C 0.11 0.02 2.56
C -0.24 1.37 2.74
C -0.30 2.23 1.67
C -0.00 1.76 0.37
C -0.05 2.62 -0.76
C 0.26 2.17 -2.01
C 0.65 0.82 -2.20
C 0.71 -0.04 -1.13
C 0.37 0.40 0.17
C 0.39 -0.46 1.30
O 0.72 -1.78 1.19
C -1.52 -3.04 -0.88
C -0.40 -3.60 -1.25
O -2.50 -2.52 -0.53
H 0.14 -0.66 3.39
H -0.46 1.73 3.73
H -0.58 3.27 1.80
H -0.34 3.65 -0.60
H 0.22 2.84 -2.86
H 0.92 0.48 -3.19
H 1.03 -1.05 -1.30
H 0.01 -4.41 -0.66
H 0.57 -2.09 0.29
H 0.00 -3.36 -2.23

Bond lengths, start to saddle to product (Å; atoms in order): O11-C12 1.37, 2.26, 3.30; C13-H23 1.09, 1.25, 2.37; O11-H23 2.57, 1.39, 0.96


C#CC(C#CCl)(CC)ON=C → CCC(=C=CCN=O)C#CCl ([3,3] sigmatropic shift)

Start (Å)
C -2.87 0.83 -0.79
C -1.76 0.65 -0.36
C -0.42 0.41 0.19
C -0.06 1.48 1.13
C 0.22 2.33 1.93
Cl 0.60 3.50 3.01
C -0.37 -0.97 0.88
C 1.01 -1.32 1.40
O 0.57 0.51 -0.85
N 0.34 -0.48 -1.81
C 1.16 -0.35 -2.78
H -3.85 0.98 -1.17
H -0.71 -1.70 0.14
H -1.10 -0.94 1.68
H 0.98 -2.29 1.89
H 1.73 -1.36 0.59
H 1.35 -0.58 2.13
H 1.90 0.44 -2.81
H 1.08 -1.07 -3.57

Saddle point (Å), 35.5 kcal/mol above the start
C -1.75 0.50 -1.66
C -1.40 0.58 -0.46
C -0.35 0.30 0.41
C 0.22 1.41 1.13
C 0.71 2.31 1.76
Cl 1.38 3.55 2.60
C -0.39 -1.04 1.12
C 0.91 -1.39 1.82
O 0.97 0.06 -0.82
N 0.52 -0.63 -1.85
C -0.09 0.19 -2.70
H -2.55 0.52 -2.37
H -0.64 -1.78 0.37
H -1.21 -1.00 1.84
H 0.81 -2.36 2.30
H 1.73 -1.44 1.11
H 1.16 -0.66 2.59
H 0.18 1.24 -2.72
H -0.43 -0.27 -3.62

Product (Å), -2.3 kcal/mol from the start
C -1.00 0.46 -1.92
C -0.84 0.42 -0.63
C -0.64 0.32 0.67
C -0.30 1.49 1.43
C -0.01 2.43 2.13
Cl 0.38 3.73 3.05
C -0.72 -1.00 1.40
C 0.64 -1.42 1.95
O 2.15 -0.26 -1.99
N 1.08 -0.74 -2.29
C 0.14 0.25 -2.88
H -1.98 0.65 -2.34
H -1.09 -1.75 0.70
H -1.44 -0.91 2.21
H 0.56 -2.35 2.50
H 1.36 -1.56 1.14
H 1.03 -0.66 2.63
H 0.68 1.18 -3.10
H -0.23 -0.20 -3.81

Changing bonds at start, saddle and product (Å; atoms numbered as listed): C3-O9 1.44, 1.81, 3.90; C1-C11 4.65, 1.99, 1.51